Isomers by computed energy, kcal/mol (gas phase, electronic energies; best shapes found; machine-learned potential)

CO/C(=C/S)CF < COCC(F)C=S < COC(C=S)CF < C=[O+]C(CF)C[S-]
0.0, 0.1 ± 0.5, 0.8 ± 0.5, 52.3 ± 2.1

---

C[C@H]1CCO[C@]1(C)C=S < C/C(=C/S)C(C)CC=O < C=C[C@H](C)[C@](C)(O)C=S < C=C(C=S)C(C)CCO < CC(=C=S)C(C)CCO < C=CCCO/C(C)=C/S < C/C=C\CO/C(C)=C\S
0.0, 1.6 ± 0.6, 8.1 ± 0.6, 10.4 ± 0.6, 11.7 ± 0.6, 17.2 ± 0.6, 19.3 ± 0.6

---

CSC[C@]1(N)CC[C@H](C)CO1 < CCC(C)COC(=N)CSC < CSCC(=N)CCC(C)CO < CCC(C)CO/C(N)=C/SC
0.0, 6.3 ± 0.8, 8.6 ± 0.8, 17.6 ± 0.8

---

C=C(C)C1(O)C=CC1 < C=C/C=C1/OC1(C)C < C=C(C)OC1=CCC1 < CC1(C)OC12C=CC2 < CC(C)(O)C1=CC=C1
0.0, 2.1 ± 0.3, 3.4 ± 0.3, 6.3 ± 0.3, 32.3 ± 0.3

---

CNC=S < N=CCS < C/N=C/S < NCC=S < C=NCS < C=CNS < SC1CN1 < C=[NH+]C[S-] < [CH2-]/[NH+]=C\S < [CH2-]/[NH+]=C/S
0.0, 9.1 ± 0.3, 11.7 ± 0.3, 14.3 ± 0.3, 18.3 ± 0.3, 22.1 ± 0.3, 27.3 ± 0.3, 42.8 ± 0.3, 43.5 ± 0.3, 44.6 ± 0.3

---

B1C[C@H]2COC[C@H]2O1 < BO[C@]12COC[C@H]1C2 < [BH2-]1CC2COCC2=[O+]1 < [BH2-]1CC2=C(C[OH+]C2)O1
0.0, 36.6 ± 0.6, 41.2 ± 0.6, 94.2 ± 0.6